Loss of methylamine, calculated (gas phase, no zero-point energy; products apart; closed-shell steps only; machine-learned potential)

barrier, reaction energy in eV
- CNC(=O)/N=C\CO → CN.O=C1N=CCO1: 1.71 ± 0.02, 0.54 ± 0.02
- C/N=C/NC(C)NC → C=CN/C=N/C.CN: 2.88 ± 0.02, 0.92 ± 0.02
- CC[C@H](N)[Si@](O)(P)CN → CCC(N)[Si](O)=P.CN: 2.96 ± 0.03, 1.35 ± 0.03
- CN[C@]1(C)[SiH2][C@@H]1C → C=C1[SiH2]C1C.CN: 3.13 ± 0.02, 1.09 ± 0.02
- C=C(CCCN)C(C)(F)S → C=CC(=C)C(C)(F)S.CN: 3.65 ± 0.09, 1.05 ± 0.03
- NCC(=O)CCNO → CN.O=C1CCN1O: 4.01 ± 0.02, 0.83 ± 0.02